Computed reactions and their energies (electronic energies, gas phase; reactants and products apart; from a machine-learned potential, ±0.8 kcal/mol)

C/C(C(P)=[CH2:1])=C(\C)[O:2][C:3](=O)O → CC(/C(C)=C(/P)[CH2:1][C:3](=O)O)=[O:2] ([1,5] shift of a group): broken O2–C3; formed C1–C3; reaction energy -9.8 kcal/mol

C/C(C(P)=[CH2:1])=C(\C)[O:2][C:3](=O)[OH:4] → CC(/C(C)=C(/P)[CH3:1])=[O:2].O=[C:3]=[O:4] (loss of carbon dioxide): broken O2–C3, O4–H5; formed C1–H5; reaction energy -14.8 kcal/mol

C=C(P)/C(C)=C(/C)[O:1][C:2](=O)[OH:3] → C=C(P)/C(C)=C(/C)[OH:1].O=[C:2]=[O:3] (loss of carbon dioxide): broken O1–C2, O3–H4; formed O1–H4; reaction energy -5.9 kcal/mol

C=C(P)/C(C)=[C:1](/[CH3:2])[O:3]C(O)=[O:4] → C=C(P)C(C)=[C:1]=[CH2:2].OC(=[O:3])[OH:4] (fragmentation): broken C1–O3, C2–H5; formed O4–H5; reaction energy 25.1 kcal/mol

N=CC(=[O:3])[OH:4].NC1C/[C:1]1=[CH:2]\Cl → N=CC([O:3][C@@:1]1([CH2:2]Cl)C[C@@H]1N)=[O:4] (addition): broken O4–H5; formed C1–O3, C2–H5; reaction energy -27.3 kcal/mol

N=C[C:3](O)=[O:4].NC1/C(=[CH:2]/Cl)[CH2:1]1 → N=C[C:3](O)([C@H:2](Cl)C1=[CH:1][C@H]1N)[OH:4] (addition): broken C1–H5; formed C2–C3, H5–O4; reaction energy 3.3 kcal/mol

N=C[C:3](O)=[O:4].N[CH:1]1C/C1=[CH:2]\Cl → N=C[C:3](O)([CH:2](Cl)C1=[C:1](N)C1)[OH:4] (addition): broken C1–H5; formed C2–C3, H5–O4; reaction energy 2.3 kcal/mol